Calculated start, saddle point and product (gas phase, no zero-point energy; ±0.6 kcal/mol)

O=C1CN/C1=C/O → O=CC1=C(O)CN1 ([1,5] hydrogen shift)

Reactant (Å):
O 1.28 -0.79 -1.44
C 0.83 -0.07 -0.58
C 1.31 1.16 0.21
N -0.06 1.21 0.83
C -0.43 -0.01 0.15
C -1.51 -0.80 0.08
O -1.55 -1.86 -0.74
H 1.54 2.04 -0.38
H 2.12 0.93 0.90
H -0.04 1.13 1.84
H -2.41 -0.67 0.66
H -0.72 -1.91 -1.23

Transition state (Å), 14.5 kcal/mol above it:
O -1.69 0.00 0.95
C -0.53 0.29 0.52
C 0.47 1.43 0.49
N 1.22 0.63 -0.56
C 0.23 -0.43 -0.37
C -0.34 -1.55 -0.97
O -1.47 -1.92 -0.49
H 1.02 1.59 1.42
H 0.09 2.37 0.09
H 2.14 0.36 -0.21
H 0.09 -2.12 -1.79
H -1.80 -1.01 0.34

Product (Å), at 6.5 kcal/mol:
O -1.75 0.19 1.09
C -0.56 0.29 0.52
C 0.45 1.39 0.47
N 1.17 0.58 -0.58
C 0.14 -0.43 -0.38
C -0.23 -1.65 -1.06
O -1.26 -2.23 -0.74
H 1.03 1.55 1.38
H 0.09 2.34 0.08
H 2.07 0.28 -0.24
H 0.41 -2.02 -1.88
H -2.13 -0.65 0.78

Changing bonds at start, saddle and product (Å; atoms numbered as listed): O7–H12 0.97, 1.27, 2.36; O1–H12 2.30, 1.19, 0.97


CC(=C=N)[C@@](O)(Br)[C@@H]1NO1 → Br.CC(=C=N)C(=O)C1NO1 (loss of hydrogen bromide)

Reactant (Å):
C 0.70 -1.06 1.53
C -0.02 0.12 0.93
C -0.92 0.80 1.60
N -1.66 1.49 2.29
C 0.26 0.53 -0.47
O -0.68 1.45 -0.91
Br 2.08 1.37 -0.58
C 0.37 -0.67 -1.40
N -0.07 -0.58 -2.76
O -0.84 -1.30 -1.68
H 0.45 -1.99 1.02
H 0.43 -1.17 2.58
H 1.78 -0.90 1.47
H -2.65 1.24 2.28
H -0.22 2.14 -1.40
H 1.22 -1.31 -1.22
H -0.60 0.29 -2.83

Transition state (Å), 16.8 kcal/mol above it:
C 0.28 -1.35 1.50
C -0.24 -0.05 0.93
C -0.85 0.87 1.72
N -1.23 1.73 2.44
C -0.12 0.33 -0.40
O -0.77 1.38 -0.83
Br 2.01 2.04 -1.26
C 0.53 -0.62 -1.36
N 0.31 -0.50 -2.75
O -0.47 -1.47 -1.90
H -0.07 -2.19 0.90
H -0.06 -1.49 2.52
H 1.37 -1.34 1.50
H -2.15 2.02 2.74
H -0.04 1.90 -1.33
H 1.45 -1.07 -1.05
H -0.35 0.27 -2.90

Product (Å), at 1.0 kcal/mol:
C -0.08 -1.56 1.62
C -0.33 -0.16 1.11
C -0.87 0.78 1.88
N -1.23 1.67 2.61
C -0.04 0.24 -0.27
O -0.32 1.34 -0.72
Br 1.52 3.28 -2.76
C 0.58 -0.81 -1.15
N 0.76 -0.53 -2.53
O -0.35 -1.41 -2.02
H -0.54 -2.30 0.97
H -0.49 -1.67 2.62
H 0.99 -1.77 1.67
H -2.21 1.89 2.71
H 0.66 2.57 -1.86
H 1.31 -1.47 -0.71
H 0.28 0.36 -2.71

Bond lengths, start to saddle to product (Å; atoms in order): C5–Br7 2.01, 2.86, 4.23; O6–H15 0.96, 1.02, 1.94; Br7–H15 2.57, 2.06, 1.43